Computed activation energies (electronic energies, gas phase; closed-shell steps only; machine-learned potential)

reaction, barrier (kcal/mol)
O=C1CCOC1(Cl)Br >> O=C(Cl)C(=O)CCBr  50.4 ± 0.6
O=C1CCOC1(Cl)Br >> O=C(Br)C(=O)CCCl  55.3 ± 0.6
O=C1CCOC1(Cl)Br >> O=C(Br)C1(Cl)CCO1  66.1 ± 0.6
O=C1CCOC1(Cl)Br >> O=C(Cl)C1(Br)CCO1  67.9 ± 0.6
O=C1CCOC1(Cl)Br >> C=CC(=O)C(O)(Cl)Br  77.8 ± 0.6
O=C1CCOC1(Cl)Br >> OC1=CCOC1(Cl)Br  78.1 ± 0.6
C=CC(O)SP >> C=CC=O.PS  40.5 ± 0.5
C=CC(O)SP >> C=CC=S.OP  49.9 ± 0.4
C=CC(O)SP >> OC1CCPS1  51.3 ± 0.4
C=CC(O)SP >> C=C=CSP.O  80.2 ± 0.4
C=CC(O)SP >> C=CC(=O)SP.[H][H]  86.6 ± 0.4
COC(=O)CC(=O)OC(C)=O >> CC(=O)O.COC(=O)C=C=O  33.6 ± 0.4
COC(=O)CC(=O)OC(C)=O >> C=C=O.COC(=O)CC(=O)O  38.5 ± 0.4
COC(=O)CC(=O)OC(C)=O >> CO/C(O)=C/C(=O)OC(C)=O  63.3 ± 0.5
COC(=O)CC(=O)OC(C)=O >> COC(=O)/C=C(\O)OC(C)=O  68.2 ± 0.4
COC(=O)CC(=O)OC(C)=O >> C=C(O)OC(=O)CC(=O)OC  75.5 ± 0.5
COC(=O)CC(=O)OC(=O)CN(C)C >> CN(C)CC(=O)O.COC(=O)C=C=O  33.8 ± 1.0
COC(=O)CC(=O)OC(=O)CN(C)C >> CN(C)C=C=O.COC(=O)CC(=O)O  39.8 ± 1.0
COC(=O)CC(=O)OC(=O)CN(C)C >> CO/C(O)=C/C(=O)OC(=O)CN(C)C  64.1 ± 1.0
COC(=O)CC(=O)OC(=O)CN(C)C >> CN(C)CC(=O)OC1(O)COC(=O)C1  83.3 ± 1.0
C#CCC(=O)OC(=O)CC(C)(C)C >> C#CC=C=O.CC(C)(C)CC(=O)O  34.8 ± 0.5
C#CCC(=O)OC(=O)CC(C)(C)C >> C#CCC(=O)O.CC(C)(C)C=C=O  38.8 ± 0.5
COC(N)(F)C(C)C >> COC(=N)C(C)C.F  32.3 ± 0.6
COC(N)(F)C(C)C >> COC(N)=C(C)C.F  39.8 ± 0.6
COC(N)(F)C(C)C >> CC(C)C(=N)F.CO  57.0 ± 0.6
COC(N)(F)C(C)C >> CC(C)=C(N)F.CO  71.3 ± 0.6
COC(N)(F)C(C)C >> CC(C)C(N)=O.CF  71.8 ± 0.6
COC(N)(F)C(C)C >> COC(F)=C(C)C.N  84.2 ± 0.6
Cc1ccc(CC(=O)OC(=O)CC=O)cc1 >> CC1=C[C@@H]2O/C(=C\C=O)OC(=O)C[C@H]2C=C1  70.0 ± 0.7
Cc1ccc(CC(=O)OC(=O)CC=O)cc1 >> CC1=CC/C(=C\C(=O)OC(=O)CC=O)C=C1  90.5 ± 0.8
C=C(C)CC(=O)OC(=O)C[Si](C)(C)C >> C=C(O)OC(=O)C[Si](C)(C)C.C=C=C  78.9 ± 1.0